Loss of methanol: 6 computed examples (gas phase, electronic energies; products apart; closed-shell steps only; machine-learned potential, ±0.7 kcal/mol)

(reaction energy, barrier; kcal/mol)
- CONCC(Cl)CN → CO.N=CC(Cl)CN: -18, 61
- COC(P)/C=C/CCF → CO.FC/C=C/C=C/P: +11, 82
- CC[C@@](C)(O)[C@@](C)(N)OC → CCC(C)(O)C(C)=N.CO: +14, 50
- CC[Si@@H]1[C@@H](S)[C@]1(CN)OC → CC[SiH]1C(S)=C1CN.CO: +10, 63
- COC(CN)OC(C)C → CC(C)O/C=C/N.CO: +22, 69
- COC1(C(Br)=C=O)CCO1 → CO.O=C=C(Br)C1=CCO1: +29, 72